Calculated reaction energies (gas phase, electronic energies; reactants and products apart; machine-learned potential, ±0.8 kcal/mol)

From C=[N+]=[N-].CC1=CC(=O)C=CC1=O
- CC1=CC(=O)[C@@H]2N=NC[C@@H]2C1=O: ΔE = -29.5 kcal/mol  ([3+2] cycloaddition)
- C[C@@]12CN=N[C@@H]1C(=O)C=CC2=O: ΔE = -26.2 kcal/mol  ([3+2] cycloaddition)
- CC1=CC2(C=CC1=O)CN=NO2: ΔE = -4.9 kcal/mol  ([3+2] cycloaddition)
- C=NN1[C@@H]2C(=O)C=CC(=O)[C@@]21C: ΔE = 0.5 kcal/mol  ([2+1] cycloaddition)
- C=NN1[C@@H]2C(=O)C(C)=CC(=O)[C@@H]21: ΔE = -1.1 kcal/mol  ([2+1] cycloaddition)

---

From CC(C)(C)C(NF)C(=O)O
- CC(C)(C)C(=N)C(=O)O.F: ΔE = -36.9 kcal/mol  (loss of hydrogen fluoride)
- CC(C)(C)NC(F)C(=O)O: ΔE = -43.7 kcal/mol
- CC(C)(C)C1N(F)C1(O)O: ΔE = 32.3 kcal/mol
- CC(C)(C)CNF.O=C=O: ΔE = -6.2 kcal/mol  (loss of carbon dioxide)